Easiest reactions found, calculated (gas phase, no zero-point energy; products apart; closed-shell steps only)

{"reactant": "CNCC(=C(C)C)C(C)C", "reactions_kj_mol": [{"product": "C=C(C(C)C)C(C)C.C=N", "reaction_energy": 64, "barrier": 237, "error": 3}, {"product": "C=NC.CC(C)=CC(C)C", "reaction_energy": 70, "barrier": 381, "error": 9}]}

---

{"reactant": "C=C(C)N1C[C@H](C)[C@]1(N)C#N", "reactions_kj_mol": [{"product": "CC(C)=NCC(C)C(=N)C#N", "reaction_energy": -36, "barrier": 145, "error": 3}, {"product": "C/C1=N\\CC(C)C(N)=C=NC1", "reaction_energy": 125, "barrier": 184, "error": 4, "type": "[3,3] sigmatropic shift"}, {"product": "CC1=CC(=N)[C@@]2(N)[C@@H](C)CN12", "reaction_energy": -31, "barrier": 405, "error": 3}]}